Calculated start, saddle point and product (gas phase, electronic energies; machine-learned potential, ±1.2 kcal/mol)

C=C1/C(=C/C)COC1(C)C → C/C=C1\CO[C@]2(C)C[C@]12C

24
reactant, positions in Å
C 1.40 0.99 1.31
C 0.57 0.27 0.54
C 0.03 0.61 -0.78
C 0.17 1.77 -1.44
C -0.43 2.07 -2.77
C -0.75 -0.59 -1.24
O -0.35 -1.65 -0.38
C 0.00 -1.09 0.90
C -1.25 -0.95 1.75
C 1.00 -2.04 1.53
H 1.76 1.95 0.99
H 1.74 0.62 2.27
H 0.74 2.56 -0.97
H -1.20 2.84 -2.69
H 0.33 2.45 -3.46
H -0.89 1.19 -3.22
H -1.83 -0.42 -1.17
H -0.52 -0.89 -2.26
H -1.97 -0.28 1.28
H -0.99 -0.53 2.73
H -1.71 -1.92 1.89
H 1.88 -2.13 0.90
H 0.55 -3.02 1.66
H 1.30 -1.67 2.51

24
transition state, 75 kcal/mol above the reactant
C 0.78 0.96 1.64
C 0.54 0.17 0.48
C 0.09 0.51 -0.82
C 0.27 1.70 -1.46
C -0.34 2.03 -2.78
C -0.70 -0.67 -1.33
O -0.54 -1.72 -0.38
C 0.00 -1.18 0.84
C -1.10 -0.84 1.85
C 0.98 -2.20 1.39
H 0.76 2.04 1.55
H 1.57 0.61 2.30
H 0.86 2.46 -0.98
H -1.16 2.75 -2.66
H 0.39 2.49 -3.45
H -0.75 1.15 -3.27
H -1.76 -0.40 -1.42
H -0.36 -1.04 -2.30
H -1.82 -0.10 1.47
H -0.18 0.43 2.29
H -1.59 -1.68 2.33
H 1.78 -2.38 0.67
H 0.46 -3.13 1.58
H 1.41 -1.84 2.33

24
product, +9 kcal/mol relative to the reactant
C 1.00 0.86 1.58
C 0.00 0.13 0.74
C -0.19 0.50 -0.68
C 0.14 1.66 -1.25
C -0.04 1.99 -2.70
C -0.78 -0.72 -1.37
O -0.47 -1.83 -0.53
C -0.20 -1.36 0.77
C -1.24 -0.49 1.39
C 0.61 -2.34 1.55
H 0.69 1.90 1.74
H 1.98 0.87 1.11
H 0.55 2.44 -0.62
H -0.80 2.77 -2.82
H 0.88 2.38 -3.13
H -0.36 1.13 -3.28
H -1.86 -0.62 -1.47
H -0.35 -0.91 -2.35
H -2.19 -0.37 0.89
H 1.09 0.40 2.56
H -1.28 -0.45 2.47
H 1.54 -2.57 1.04
H 0.05 -3.27 1.68
H 0.84 -1.94 2.54

Changing bonds at start, saddle and product (Å; atoms numbered as listed): C9–H20 1.09, 1.63, 2.76; C1–H20 3.17, 1.27, 1.09; C2–C9 2.50, 2.37, 1.53